Calculated relative energies of isomers, kcal/mol (gas phase, electronic energies; best shapes found; machine-learned potential)

CC/C(Br)=C(\C)C(C)=O  0.0
C=C(O)/C(C)=C(\Br)CC  11.5 ± 0.6
C/C(O)=C(\C)C1(Br)CC1  14.4 ± 0.6
CCC1(Br)OC(C)=C1C  16.5 ± 0.6
C=C1[C@@](Br)(CC)[C@@]1(C)O  32.1 ± 0.6

---

CC(=O)CCC(=O)OC(=O)CS  0.0
CC1=CCC(O)(OC(=O)CS)O1  6.8 ± 0.8
C/C(O)=C/CC(=O)OC(=O)CS  10.8 ± 0.8
C=C(O)CCC(=O)OC(=O)CS  13.4 ± 0.8
CC1=CCC(=O)OC(O)(CS)O1  14.0 ± 0.8

---

CO/C(C)=C/C#N  0.0
COC1=CC(=N)C1  21.8 ± 0.5
C=C(C=C=N)OC  25.6 ± 0.5
C=C(C#CN)OC  40.3 ± 0.5
C=C(OC)C1C=N1  44.6 ± 0.5
C=C([CH-]C#N)[OH+]C  65.8 ± 0.5

---

O=C(CBr)OC(=O)Cc1ccco1  0.0
O=C(Cc1ccco1)O/C(O)=C\Br  15.7 ± 0.9
O=C1C[C@H]2OC=C[C@@H]2O/C(=C\Br)O1  35.1 ± 0.9
O=C(C=C=C/C=C\O)OC(=O)CBr  35.4 ± 0.9
O=C1C[C@]23C=C[C@H](O2)[C@](CBr)(O1)O3  57.0 ± 0.9

---

CC1C[SiH2]CN1  0.0
CC1C[SiH2]N1C  0.5 ± 0.4
C=NC(C)C[SiH3]  17.0 ± 0.4
C=[NH+][C-](C)C[SiH3]  45.7 ± 0.4

---

CSC1CCSCC1=O  0.0
CSC1CCSC=C1O  5.5 ± 0.6
CSCC/C=C(/O)C=S  21.0 ± 0.6
C=CC(SC)/C(O)=C\S  26.3 ± 0.6
C=C[C@H](SC)[C@H](O)C=S  32.0 ± 0.6
C=C[C@H](SC)[C@@H](O)C=S  32.4 ± 0.6

---

COCC(=O)OC(=O)CC(C)=O  0.0
COCC(=O)OC(=O)CC1CO1  27.3 ± 0.5
CO/C=C(/O)OC(=O)CC1CO1  44.3 ± 0.5

---

C#CCC(=O)OC(=O)CS  0.0
C#CCC(=O)OC1(O)CS1  11.9 ± 0.7
O=C1C=C=COC(CS)O1  20.3 ± 0.7
O=C(CS)OC1C=C=CO1  50.2 ± 0.7

---

CC(=O)/C=N/CF  0.0
CC(=O)/C=N\CF  6.0 ± 0.5
CC1=CN(CF)O1  58.6 ± 0.5
CC1[C]N(CF)O1  88.0 ± 0.5

---

CCC(CC#N)N=O  0.0
C=CC(=N)C/C=N/O  2.0 ± 0.6
CC1C(=N)C/C1=N/O  5.4 ± 0.6
C[C@H]1C(=N)C[C@@H]1N=O  19.1 ± 0.6
C=C([NH-])C(C)C=[N+]=O  47.6 ± 2.1